Calculated reactions and barriers (gas phase, no zero-point energy; products apart; from a machine-learned potential)

reactant: CSC(/C=[CH:2]/C(C)[SH:3])=[CH2:1]
product: CS/C(=C\[C@@H:2]1[C@H](C)[S:3]1)[CH3:1]
bonds: broken S3–H4; formed C1–H4, C2–S3
barrier: 52 ± 1 kcal/mol
reaction energy: -3 ± 1 kcal/mol

reactant: CSC(/C=C/[CH:2](C)S)=[CH2:1]
product: CS/C(=C\C=[C:2](/C)S)[CH3:1]
bonds: broken C2–H3; formed C1–H3
barrier: 84 ± 1 kcal/mol
reaction energy: -4 ± 1 kcal/mol

reactant: CC(S)/C=C/[C:2](=[CH2:1])[S:3]C
product: CC(S)/C=C/[C:2]#[CH:1].C[SH:3]
bonds: broken C1–H4, C2–S3; formed S3–H4
barrier: 89 ± 1 kcal/mol
reaction energy: +38 ± 1 kcal/mol

reactant: C[CH:1](F)[S:2][N:3]=C=[S:4]
product: C(#[N:3])[SH:4].C[C:1](F)=[S:2]
bonds: broken C1–H5, S2–N3; formed S4–H5
barrier: 41 ± 1 kcal/mol
reaction energy: +11 ± 1 kcal/mol

reactant: S=C=NS[CH:2]([CH3:1])[F:3]
product: S=C=NS[CH:2]=[CH2:1].[FH:3]
bonds: broken C1–H4, C2–F3; formed F3–H4
barrier: 60 ± 1 kcal/mol
reaction energy: +14 ± 1 kcal/mol

reactant: CC(F)[S:1][N:2]=C=[S:3]
product: CC(F)[S:1][S:3]C#[N:2]
bonds: broken S1–N2; formed S1–S3
barrier: 62 ± 2 kcal/mol
reaction energy: -7 ± 1 kcal/mol

reactant: C[C@H:1](/N=[C:2]1/C[C@@H]1F)[O:3]C#[N:4]
product: C/[CH:1]=N\[C@:2]1([N:4]=C=[O:3])C[C@@H]1F
bonds: broken C1–O3; formed C2–N4
barrier: 17 ± 1 kcal/mol
reaction energy: -33 ± 1 kcal/mol

reactant: C[C@H:1](/N=[C:2]1/C[C@@H]1F)[O:3]C#[N:4]
product: C/[CH:1]=N/[C@:2]1([N:4]=C=[O:3])C[C@@H]1F
bonds: broken C1–O3; formed C2–N4
barrier: 23 ± 1 kcal/mol
reaction energy: -37 ± 1 kcal/mol

reactant: F[C@H]1C/C1=N/[C@@H:2]([CH3:1])[O:3]C#[N:4]
product: C(=[O:3])=[NH:4].FC1C/C1=N/[CH:2]=[CH2:1]
bonds: broken C1–H5, C2–O3; formed N4–H5
barrier: 29 ± 1 kcal/mol
reaction energy: -5 ± 1 kcal/mol

reactant: C[C@H](/N=C1/[CH2:1][C@@H:2]1[F:3])OC#N
product: CC(N=C1[CH:1]=[CH:2]1)OC#N.[FH:3]
bonds: broken C1–H4, C2–F3; formed F3–H4
barrier: 66 ± 1 kcal/mol
reaction energy: +15 ± 1 kcal/mol

reactant: C[C@H](/N=[C:1]1/[CH2:2][C@@H:3]1F)OC#N
product: CC(/N=[CH:1]/[CH:2]=[CH:3]/F)OC#N
bonds: broken C1–C3, C2–H4; formed C1–H4
barrier: 76 ± 1 kcal/mol
reaction energy: -28 ± 1 kcal/mol

reactant: F/C(=C/[SiH3:2])[NH2:1]
product: FC(C=[SiH2:2])=[NH:1].[H:3][H:4]
bonds: broken N1–H3, Si2–H4; formed H3–H4
barrier: 54 ± 1 kcal/mol
reaction energy: +49 ± 1 kcal/mol

reactant: [SiH3]/C=[C:2](\[NH2:1])[F:3]
product: [FH:3].[SiH3]C=[C:2]=[NH:1]
bonds: broken N1–H4, C2–F3; formed F3–H4
barrier: 56 ± 1 kcal/mol
reaction energy: +18 ± 1 kcal/mol

reactant: F/C([NH2:1])=[CH:2]/[SiH3]
product: FC(=[NH:1])[CH2:2][SiH3]
bonds: broken N1–H3; formed C2–H3
barrier: 59 ± 1 kcal/mol
reaction energy: -6 ± 1 kcal/mol

reactant: N/[C:1]([F:2])=[CH:3]\[SiH3]
product: N[C:1]#[C:3][SiH3].[FH:2]
bonds: broken C1–F2, C3–H4; formed F2–H4
barrier: 63 ± 1 kcal/mol
reaction energy: +27 ± 1 kcal/mol